Loss of isocyanic acid, calculated reaction energy and barrier (gas phase, electronic energies; products apart; closed-shell steps only; from a machine-learned potential, ±0.5 kcal/mol)

reaction energy, barrier in kcal/mol
CC(O)(C=O)C(N)=O>>C/C(O)=C/O.N=C=O  26  46
N=C=NCC(N)=O>>C=NC=N.N=C=O  24  82
N=C=NCC(N)=O>>CN=C=N.N=C=O  17  88
CS(=O)CN=C=N>>CSC=N.N=C=O  -24  90